Isomers, calculated energies in eV (gas phase, no zero-point energy; best shapes found; ±0.03 eV)

C=C(C#CC)C(=O)Br  0.00
CC#CC(=C=O)CBr  0.42
C/C=C1\C(=O)\C1=C\Br  1.32
C=C=C1C(O)=C1CBr  2.43

---

CC(C)=C(N)CNC=O  0.00
CC(C)=C(N)/C=N/CO  0.78
C=[N+]([O-])CC(N)=C(C)C  2.45
CC(C)=C(N)CN1CO1  2.97

---

N=CC[C@@H]1CNC[C@H]1N  0.00
N=CCCCNCC=N  0.53
CNCC(C=N)CC=N  0.53
C=NCC(CN)CC=N  0.54
N=CC[C-]1C[NH2+]CC1N  2.70

---

COC(=O)C1(C)CS1  0.00
C=C(CS)C(=O)OC  0.14
C=C1CSC1(O)OC  1.20